Easiest reactions found, calculated (gas phase, no zero-point energy; reactants and products apart; closed-shell steps only; machine-learned potential)

From F[C@@H]1[C@H]([SiH2]S)CS[C@H]1Br
→ BrC1C=CCS1.F[SiH2]S: Ea = 29.2 ± 0.6 kcal/mol, reaction energy -21.1 ± 0.6 kcal/mol
→ [S-][SiH2][F+][C@@H]1CCS[C@H]1Br: Ea = 60.5 ± 0.6 kcal/mol, reaction energy +18.9 ± 0.7 kcal/mol
→ F.S[SiH2]C1C=C(Br)SC1: Ea = 63.7 ± 0.6 kcal/mol, reaction energy +14.5 ± 0.6 kcal/mol
→ C=C([SiH2]S)[C@@H](F)[C@@H](S)Br: Ea = 71.9 ± 0.6 kcal/mol, reaction energy +22.6 ± 0.7 kcal/mol
→ F[C@@H](C=S)[C@@H](CBr)[SiH2]S: Ea = 77.0 ± 2.1 kcal/mol, reaction energy +21.6 ± 0.6 kcal/mol

From CC1=NCCC(Cl)=C1Cl
→ C=N/C(C)=C(/Cl)C(=C)Cl: Ea = 46.9 ± 0.6 kcal/mol, reaction energy +27.2 ± 0.6 kcal/mol
→ CC1=C(Cl)C(Cl)CC=N1: Ea = 47.4 ± 0.6 kcal/mol, reaction energy -0.2 ± 0.6 kcal/mol
→ CC1=C(Cl)C(Cl)=CCN1: Ea = 51.7 ± 0.6 kcal/mol, reaction energy +5.4 ± 0.6 kcal/mol
→ C[C@]12N=CC[C@@]1(Cl)[C@@H]2Cl: Ea = 66.9 ± 0.6 kcal/mol, reaction energy +14.4 ± 0.6 kcal/mol
→ C=C1NCCC(Cl)=C1Cl: Ea = 67.0 ± 0.6 kcal/mol, reaction energy +4.4 ± 0.6 kcal/mol
→ C[C-]1[NH+]=CCC(Cl)=C1Cl: Ea = 67.8 ± 0.6 kcal/mol, reaction energy +26.6 ± 0.6 kcal/mol

From CC[C@]1(CN)CON[C@H]1N
→ CCC(C=O)(CN)C(N)N: Ea = 65.1 ± 2.1 kcal/mol, reaction energy -34.2 ± 0.7 kcal/mol

From CC1OC=CN(C)O1
→ C/N=C/C=O.CC=O: Ea = 19.0 ± 0.6 kcal/mol, reaction energy -19.0 ± 0.6 kcal/mol
→ C/N=C\C=O.CC=O: Ea = 32.8 ± 0.6 kcal/mol, reaction energy -12.4 ± 0.6 kcal/mol

From CCB(C)C.CS/C=C(/N)Cl
→ CCC(SC)C(=[NH2+])[B-](C)(C)Cl: Ea = 28.6 ± 0.8 kcal/mol, reaction energy -45.4 ± 0.8 kcal/mol
→ CC.C[B-]1(C)C[S+]1/C=C(/N)Cl: Ea = 38.9 ± 0.8 kcal/mol, reaction energy -5.2 ± 0.8 kcal/mol
→ CC1[B-](C)(C)[S+](C)CC1(N)Cl: Ea = 88.3 ± 0.8 kcal/mol, reaction energy -34.9 ± 0.8 kcal/mol

From C[C@H]1C=C[C@]2(O/C2=C\S)[C@H]1N
→ C[C@H]1C=C/C(=C(/[O-])C=[SH+])[C@H]1N: Ea = 18.7 ± 2.1 kcal/mol, reaction energy -3.6 ± 2.1 kcal/mol

From CN(CCC#N)N=O
→ C/N=N/O.C=CC#N: Ea = 53.1 ± 0.6 kcal/mol, reaction energy +23.2 ± 0.6 kcal/mol
→ C/N=C/CC#N.N=O: Ea = 59.8 ± 0.6 kcal/mol, reaction energy +32.3 ± 2.1 kcal/mol
→ C/N=C\CC#N.N=O: Ea = 62.8 ± 0.6 kcal/mol, reaction energy +36.2 ± 2.1 kcal/mol
→ C=NCCC#N.N=O: Ea = 63.2 ± 0.6 kcal/mol, reaction energy +34.0 ± 0.6 kcal/mol
→ C=C=NN=O.C=NC: Ea = 71.2 ± 0.7 kcal/mol, reaction energy +66.5 ± 0.6 kcal/mol
→ C=NC.N#CCN=O: Ea = 76.3 ± 0.6 kcal/mol, reaction energy +38.2 ± 0.6 kcal/mol

From C=C(CC)C(S)N(C)O
→ CC[C@]1(C)S[C@H]1N(C)O: Ea = 48.4 ± 0.6 kcal/mol, reaction energy -6.6 ± 0.6 kcal/mol
→ C=NC(S)C(=C)CC.O: Ea = 58.2 ± 0.6 kcal/mol, reaction energy -19.8 ± 0.7 kcal/mol
→ C=C(CC)/C(S)=N/C.O: Ea = 62.1 ± 0.6 kcal/mol, reaction energy -30.6 ± 0.6 kcal/mol
→ C=C(CC)/C(S)=N\C.O: Ea = 62.6 ± 0.6 kcal/mol, reaction energy -27.0 ± 0.7 kcal/mol